Loss of ethane: 7 computed examples (gas phase, no zero-point energy; products apart; closed-shell steps only)

(barrier, reaction energy; kJ/mol)
CCCC(C)ON(C)C>>C=C(C)ON(C)C.CC  402 ± 9  79 ± 3
C=NC(=O)C(N)(CC)SC>>C=NC(=O)C(=N)SC.CC  444 ± 3  76 ± 3
C=C(C)[C@@H](F)[C@](C)(O)CC>>C=C(C)C(F)C(C)=O.CC  363 ± 3  45 ± 3
C=C(/C=C\C)C(=N)CC>>C=C(C#N)/C=C\C.CC  424 ± 3  27 ± 3
CCC(F)(Br)/C=C\O>>CC.O=C/C=C(\F)Br  317 ± 2  96 ± 2
CC/N=C/[SiH](CC)CCl>>C/C=N/C=[SiH]\CCl.CC  395 ± 3  188 ± 3
CCC(N)(O)CC(C)=O>>CC.CC(=O)CC(N)=O  346 ± 3  -1 ± 3